Computed reactions, easiest found (gas phase, no zero-point energy; relative to separate molecules; products apart, ions in contact; closed-shell steps only)

reaction, barrier, reaction energy (eV)
C=COC(C)C(=O)/C(C)=C\C -> C=COC(C)/C(O)=C(\C)C=C | 1.40 ± 0.02 | +0.18 ± 0.02
C=COC(C)C(=O)/C(C)=C\C -> C=CC(=O)/C(C)=C\C.CC=O | 1.96 ± 0.02 | +0.23 ± 0.02
C[C@@H]1CC(=O)[C@]1(Cl)CCO -> C=CC/C(O)=C(\Cl)CCO | 2.39 ± 0.03 | +0.53 ± 0.03
C[C@@H]1CC(=O)[C@]1(Cl)CCO -> CC1CC(=O)/C1=C\CO.Cl | 2.49 ± 0.03 | +0.75 ± 0.03
C[C@@H]1CC(=O)[C@]1(Cl)CCO -> C=C[C@@]1(Cl)C(=O)C[C@H]1C.O | 2.88 ± 0.03 | +0.64 ± 0.03
C[C@@H]1CC(=O)[C@]1(Cl)CCO -> C[C@@H]1CC(=O)OCC[C@@H]1Cl | 2.98 ± 0.03 | -1.17 ± 0.03
C[C@@H]1CC(=O)[C@]1(Cl)CCO -> C[C@@H]1[C@@H](C=O)[C@]1(Cl)CCO | 3.71 ± 0.03 | +0.48 ± 0.03
C[C@@H]1CC(=O)[C@]1(Cl)CCO -> C[C@@H]1C=C(O)[C@]1(Cl)CCO | 3.77 ± 0.03 | +0.64 ± 0.03
C/C(N)=C\C=N.CC1=NCN=C1 -> C/C(N)=C\C=[NH2+].Cc1cnc[n-]1 | 0.66 ± 0.04 | 0.00 ± 0.04
C/C(N)=C\C=N.CC1=NCN=C1 -> C[C@@]12C=NCN1[C@](C)(N)C=CN2 | 0.93 ± 0.04 | -0.42 ± 0.04
C/C(N)=C\C=N.CC1=NCN=C1 -> CC(=N)[C@@H](C=N)[C@@H]1NCN=C1C | 1.08 ± 0.04 | -0.42 ± 0.04
C/C(N)=C\C=N.CC1=NCN=C1 -> C[C@@H](N)[C@@H](C=N)[C@@]1(C)C=NC=N1 | 1.33 ± 0.04 | -0.36 ± 0.04
C/C(N)=C\C=N.CC1=NCN=C1 -> C=C(N)[C@@H](C=N)[C@]1(C)C=NCN1 | 1.56 ± 0.04 | -0.06 ± 0.04
C/C(N)=C\C=N.CC1=NCN=C1 -> CC(N)=C=CNC1NCN=C1C | 1.90 ± 0.04 | +0.55 ± 0.04
C/C(N)=C\C=N.CC1=NCN=C1 -> C/C(=C\C=N)NC1(C)C=NCN1 | 2.09 ± 0.09 | -0.14 ± 0.04
COC(=O)C(N)(O)Cl -> COC(=O)C(N)=O.Cl | 0.49 ± 0.02 | -0.12 ± 0.02
COC(=O)C(N)(O)Cl -> COC(=O)C(=N)O.Cl | 0.72 ± 0.02 | +0.41 ± 0.02
COC(=O)C(N)(O)Cl -> COC(=O)C(=N)Cl.O | 2.77 ± 0.02 | +0.76 ± 0.02
C[C@@H]1C2=C(OF)[C@H]21 -> C/C=C1C=C\1OF | 2.03 ± 0.02 | -0.73 ± 0.02
CNCC(=O)[BH2-][SH+]CN1CCO1 -> CNCC(=O)[BH2-]SC[NH+]1CCO1 | 1.22 ± 0.04 | +0.19 ± 0.04
CNCC(=O)[BH2-][SH+]CN1CCO1 -> C=NC[SH+][BH2-]C(=O)CNC.C=O | 1.70 ± 0.09 | -1.03 ± 0.04
CC1=C(F)OC1C -> C/C=C(\C)C(=O)F | 0.91 ± 0.02 | -1.72 ± 0.02
N=CC=O.NC(=O)CS -> N=CC(O)OC(=N)CS | 0.57 ± 0.03 | -0.01 ± 0.03
N=CC=O.NC(=O)CS -> N=C(CS)OC(N)C=O | 0.84 ± 0.03 | -0.15 ± 0.03
N=CC=O.NC(=O)CS -> N=CC(O)NC(=O)CS | 2.13 ± 0.03 | -0.64 ± 0.03
C=N[C@@]1(O)CC[C@@H]1S -> C/N=C(\O)CCC=S | 1.65 ± 0.02 | -0.40 ± 0.02
C=N[C@@]1(O)CC[C@@H]1S -> C=NC(O)(C=S)CC | 2.79 ± 0.02 | -0.13 ± 0.02
C=N[C@@]1(O)CC[C@@H]1S -> C=NC(=O)CCCS | 3.16 ± 0.02 | -0.66 ± 0.02
C=N[C@@]1(O)CC[C@@H]1S -> C=NC(=O)C(S)CC | 3.24 ± 0.02 | -0.69 ± 0.02
NC#CC(N)(Cl)N1CC1 -> NC#CC(N)=[N+]1CC1.[Cl-] | 0.73 ± 0.03 | -0.20 ± 0.03
NC#CC(N)(Cl)N1CC1 -> N=C=C=C(N)[NH+]1CC1.[Cl-] | 2.06 ± 0.03 | -0.09 ± 0.03
NC#CC(N)(Cl)N1CC1 -> C1=NC1.NC=C=C(N)Cl | 2.39 ± 0.03 | +1.19 ± 0.03
NC#CC(N)(Cl)N1CC1 -> N.N=C=C=C(Cl)N1CC1 | 2.50 ± 0.03 | +0.69 ± 0.03
C=CC/C=N/OCC -> C=CCC#N.CCO | 2.53 ± 0.03 | -1.17 ± 0.02
C=CC/C=N/OCC -> C=C.C=CCCN=O | 2.75 ± 0.03 | +1.53 ± 0.02
N=C/C(C(=S)C#CF)=C(\O)Cl -> N/C=C(\C(=O)Cl)C(=S)C#CF | 0.94 ± 0.03 | -1.25 ± 0.03
N=C/C(C(=S)C#CF)=C(\O)Cl -> Cl.N=CC(=C=O)C(=S)C#CF | 2.03 ± 0.03 | +0.07 ± 0.03
N=C/C(C(=S)C#CF)=C(\O)Cl -> N=CC1(C(=O)Cl)C(=S)/C1=C\F | 2.08 ± 0.03 | -0.95 ± 0.03